Calculated reactions, lowest barriers found (electronic energies, gas phase; products apart; closed-shell steps only; machine-learned potential, ±0.7 kcal/mol)

# CSC(C=N)NN
→ CS/C(=C/N)NN: barrier 50 kcal/mol, ΔE = -2 kcal/mol
→ CSC(=N)C=N.N: barrier 57 kcal/mol, ΔE = -17 kcal/mol
→ CS[C@H]1[C@@H](N)N1N: barrier 68 kcal/mol, ΔE = 13 kcal/mol

* * *

# N=CP1=CC(=[NH2+])COC=1[O-]
→ C#N.NC1=CP=C(O)OC1: barrier 36 kcal/mol, ΔE = 24 kcal/mol
→ C=C(N)/C=P/C=N.O=C=O: barrier 36 kcal/mol, ΔE = -2 kcal/mol
→ C#N.NC1C=PC(=O)OC1: barrier 43 kcal/mol, ΔE = 16 kcal/mol
→ C#N.NC12COC(=O)P1C2: barrier 43 kcal/mol, ΔE = 9 kcal/mol
→ NC1=COC(=O)P2[C@@H](N)[C@@H]12: barrier 44 kcal/mol, ΔE = 6 kcal/mol
→ C=C(N)/C=P\C=N.O=C=O: barrier 48 kcal/mol, ΔE = -1 kcal/mol
→ N=C/P(=C\[O-])=C\C(=[NH2+])C=O: barrier 72 kcal/mol, ΔE = 13 kcal/mol